Calculated barriers for different R in [R]CN=C=O with phosphine (addition) (electronic energies, gas phase; relative to separate molecules; closed-shell steps only; lowest routes found; ±0.5 kcal/mol)

R = cyclobutyl: O=C=NCC1CCC1.P → O/C(P)=N/CC1CCC1

barrier, reaction energy (kcal/mol)
cyclobutyl: 52.5, -3.1
fluoromethyl: 53.6, -3.7
cyano: 46.2, -6.3
hydroxy: 50.6, -3.9
trimethylsilyl: 58.6, -4.6
ethyl: 52.5, -2.2
fluoro: 50.4, -4.5